Lowest calculated barriers found (gas phase, no zero-point energy; relative to separate molecules; products in contact; ±0.8 kcal/mol)

{"reactant": "N/C(F)=C/S.S=C1COC1=S", "reactions_kcal_mol": [{"product": "N[C@](F)(C=S)S[C@@H]1COC1=S", "barrier": 5.5, "reaction_energy": -21.9, "type": "addition"}, {"product": "N[C@]1(F)SC2=C(CO2)S[C@H]1S", "barrier": 12.4, "reaction_energy": -18.7, "type": "[4+2] cycloaddition"}, {"product": "N/C(F)=C(/S)SC1=C(S)OC1", "barrier": 13.5, "reaction_energy": -9.3, "type": "addition"}, {"product": "N=C(F)C=[SH+].[S-]C1=C(S)OC1", "barrier": 20.1, "reaction_energy": 16.7, "type": "hydrogen transfer between molecules"}, {"product": "OCC(=S)C(=S)N/C(F)=C/S", "barrier": 34.0, "reaction_energy": -33.1}, {"product": "NC(F)(CS)SC1=COC1=S", "barrier": 34.6, "reaction_energy": -10.6, "type": "addition"}]}